Computed reactions and their energies (gas phase, no zero-point energy; products apart; closed-shell steps only; from a machine-learned potential, ±3 kJ/mol)

# CO[C@]1(F)CC=N[C@@]1(C)F

| product | reaction energy (kJ/mol) | kind |
|---|---|---|
| COC1=CC=NC1(C)F.F | 61 | loss of hydrogen fluoride |
| C=C1N=CCC1(F)OC.F | 64 | loss of hydrogen fluoride |
| CC1(F)N=CC=C1F.CO | 114 | loss of methanol |
| C[C@@]1(F)N2CC[C@@]1(F)OC2 | 2 |  |
| CC1(F)N=CCC1=O.CF | 53 | loss of fluoromethane |
| [C-]#[N+][C@@](C)(F)[C@](C)(F)OC | 72 |  |
| C.COC1(F)C=CN=C1F | 127 | loss of methane |